Calculated reactions (gas phase, no zero-point energy; relative to separate molecules)

product, barrier (kJ/mol)

**C=CC(=C)C.NC(=O)CCCl**
C=CC(C)(C)O/C(N)=C\CCl	182 ± 3  (addition)
C=C(C)C(C)OC(=N)CCCl	184 ± 3  (addition)
C=CC(C)(C)OC(=N)CCCl	200 ± 3  (addition)
C=CC(=C)C.N=C(O)CCCl	202 ± 3
C=CC(C)CO/C(N)=C\CCl	226 ± 3  (addition)
C=CC(C)COC(=N)CCCl	240 ± 3  (addition)
C=C(C)CCC(CCl)C(N)=O	327 ± 4  (addition)

**C=CC(=C)C.CC(=O)NB(O)O**
CC1=CCOC(C)(NB(O)O)C1	174 ± 4  ([4+2] cycloaddition)
C=CC(C)CN(B(O)O)C(C)=O	324 ± 4  (addition)

**C=CC(=C)C.CCCC(N)=O**
CCCC1(N)CC(C)=CCO1	180 ± 3  ([4+2] cycloaddition)
C=CC(C)CO/C(N)=C\CC	233 ± 3  (addition)
C=CC(C)(C)NC(=O)CCC	263 ± 3  (addition)

**C=CC(=C)C.CC(=O)NC(F)(F)F**
C=CC(C)(C)OC(=C)NC(F)(F)F	183 ± 4  (addition)
C=CC(C)(C)N(C(C)=O)C(F)(F)F	210 ± 4  (addition)
C/C=C(/C)CCC(=O)NC(F)(F)F	227 ± 9  (addition)

**C=CC(=C)C.CP(C)CC(N)=O**
C=C(C)CCOC(=N)CP(C)C	191 ± 4  (addition)
C=CC(=C)C.CP(C)CC(=N)O	199 ± 4
CC/C=C(/C)CP(C)CC(N)=O	343 ± 9

**CS.CSNC(C)=O**
CSNC(C)(O)SC	146 ± 2  (addition)
CSC(C)=O.CSN	170 ± 2